Calculated relative energies of isomers, kJ/mol (gas phase, no zero-point energy; best shapes found; ±3 kJ/mol)

isomer,energy
CO[C@H](C)[C@@H](C#CCl)C(C)=S,0
C=C(S)[C@H](C#CCl)[C@@H](C)OC,21
CO[C@H](C)C1=C=C(Cl)S[C@H]1C,52